Calculated relative energies of isomers, eV (gas phase, no zero-point energy; best shapes found; from a machine-learned potential)

isomer,energy
CC1=CC/C1=C(\S)C=O,0.00
C=C1CC/C1=C(\S)C=O,0.03 ± 0.03
C=C=C(C=C)/C(S)=C\O,0.86 ± 0.03
C=C=CC(=C)/C(S)=C\O,0.95 ± 0.03
C=C1[C@H]2C[C@@]12/C(S)=C\O,1.58 ± 0.03
C=C1[C@H]2C[C@@]12C(=S)CO,1.59 ± 0.03

isomer,energy
C/C(CN)=C(/F)C(=O)S,0.00
C=C(CN)/C(F)=C(\O)S,0.46 ± 0.03
NCC1=C(F)C(O)(S)C1,1.02 ± 0.03

isomer,energy
C=C(C(C)=C=O)C(C)S,0.00
C=C(OC#CC)C(C)S,1.69 ± 0.03
C=C1O[C][C@H](C)S[C@@H]1C,2.05 ± 0.03
C=C1O[C][C@H](C)S[C@H]1C,2.08 ± 0.03

isomer,energy
O=CC=C=S,0.00
C#CC(O)=S,0.60 ± 0.02
OC=C=C=S,0.66 ± 0.02

isomer,energy
CCC(Br)(C=C=O)OC,0.00
C#COC(C)(CBr)OC,1.56 ± 0.03
C#COC(Br)(CC)OC,1.56 ± 0.03
COC1(Br)CCC[C]O1,1.86 ± 0.03

isomer,energy
CC1(CO)OCCC1=S,0.00
OCC1COCCC1=S,0.13 ± 0.03
C=C(CO)C(=S)CCO,0.56 ± 0.03
C=C(CO)C1CCOS1,0.77 ± 0.03
CC1(C(=S)CCO)CO1,0.91 ± 0.03
CC1(CO)[C-]2CCO[S+]21,2.77 ± 0.04